Loss of carbon monoxide, calculated (gas phase, no zero-point energy; products apart; closed-shell steps only)

(reaction energy, barrier; kJ/mol)
O=C=C(CO)CCS | OCC1CCS1.[C-]#[O+] | -13 ± 2 | 216 ± 2
O=C1CCP(C(=O)Br)C1Br | O=C1CCP(Br)C1Br.[C-]#[O+] | -43 ± 3 | 144 ± 3
C=C=C(SC=O)C(C)=S | C=CC1=C(C)SS1.[C-]#[O+] | -70 ± 3 | 137 ± 3
O=COC=O | O=CO.[C-]#[O+] | -7 ± 1 | 131 ± 1
CC/C(O)=N\OC=O | CC/C(O)=N\O.[C-]#[O+] | +31 ± 2 | 266 ± 2